Computed reactions and their energies (gas phase, electronic energies; reactants and products apart)

reaction, reaction energy (kcal/mol)
C=N/C(O)=C\C[SiH3]>>C=C/C(O)=N\C[SiH3]  -4.9 ± 0.5
C=N/C(O)=C\C[SiH3]>>C=C/C(O)=[N+](/[CH2-])[SiH3]  21.3 ± 0.5
C=N/C(O)=C\C[SiH3]>>C=[NH+]/C([O-])=C\C[SiH3]  19.7 ± 0.5
C=N/C(O)=C\C[SiH3]>>CN1[SiH2]CC=C1O  -31.9 ± 0.5
C=N/C(O)=C\C[SiH3]>>C/N=C(\O)C1C[SiH2]1  0.4 ± 0.5
C=N/C(O)=C\C[SiH3]>>C=NC(=[OH+])CC[SiH2-]  42.0 ± 2.1
C=N/C(O)=C\C[SiH3]>>C=NC(=O)CC[SiH3]  -11.8 ± 0.5
OC1CCC(F)=C1S>>O[C@@H]1CC[C@@H](F)C1=S  0.8 ± 0.6
OC1CCC(F)=C1S>>FC1=CCC=C1S.O  11.5 ± 0.6
OC1CCC(F)=C1S>>FC1=C(S)C=CC1.O  13.0 ± 0.6
OC1CCC(F)=C1S>>OC1(F)CCC=C1S  -10.9 ± 0.6
OC1CCC(F)=C1S>>F[C@@H]1CC[C@H]2O[C@@]12S  11.2 ± 0.6
OC1CCC(F)=C1S>>O=CCC/C(F)=C\S  8.7 ± 0.6
OC1CCC(F)=C1S>>O/C=C(/S)C1(F)CC1  24.1 ± 0.6
OC1CCC(F)=C1S>>O=CCC/C(F)=C/S  8.0 ± 0.6
OC1CCC(F)=C1S>>CC/C(F)=C(/S)C=O  3.4 ± 0.6
CCB(C)NC.OC#CS>>C.CCB(NC)OC#CS  -31.2 ± 0.7
C=C(CP)NSN=C=O>>[O-]C1=NS[NH+]=C(CP)C1  6.0 ± 0.6
C=C(CP)NSN=C=O>>C=C(CP)N=S.N#CO  50.1 ± 2.1
C=C(CP)NSN=C=O>>C=C(CP)N=S.N=C=O  25.4 ± 2.1
C=C(CP)NSN=C=O>>O=C1CC(CP)=NSN1  -18.6 ± 0.6
C=C(CP)NSN=C=O>>C=C1CPC(=O)NSN1  -16.9 ± 0.6